Computed reactions and their energies (gas phase, electronic energies; closed-shell steps only; ±0.5 kcal/mol)

reactant: CC1=C[C:1](C)(Br)[NH:2]1
product: CC(/C=[C:1](\C)Br)=[NH:2]
bonds: broken C1–N2
reaction energy: -13.5 kcal/mol

reactant: CC1(Br)C=[C:2]([CH3:1])[NH:3]1
product: CC(Br)(C=[C:2]=[CH2:1])[NH2:3]
bonds: broken C1–H4, C2–N3; formed N3–H4
reaction energy: 0.9 kcal/mol

reactant: CC1(Br)[CH:2]=[C:1](C)[NH:3]1
product: C[C@]1(Br)[C@@H:2]2[C@H:1](C)[N:3]12
bonds: broken N3–H4; formed C1–H4, C2–N3
reaction energy: 15.3 kcal/mol

* * *

reactant: C1=C[CH2:2]CC[C:1]12C[CH2:3]2
product: C1=[C:1](C[CH3:3])CC[CH:2]=C1
bonds: broken C1–C3, C2–H4; formed C3–H4
reaction energy: -8.8 kcal/mol

reactant: C1=[CH:1][C:2]2(CCC1)C[CH2:3]2
product: C1=[C:1]=[C:2](C[CH3:3])CCC1
bonds: broken C1–H4, C2–C3; formed C3–H4
reaction energy: 32.6 kcal/mol